Calculated reactions, lowest barriers found (gas phase, electronic energies; relative to separate molecules; products apart, ions in contact; closed-shell steps only; from a machine-learned potential)

reactant: CS.ClC1C=CCC1
product: CS[C@H]1CCC[C@@H]1Cl
barrier: 204 ± 2 kJ/mol
reaction energy: -93 ± 2 kJ/mol

reactant: CS.ClC1C=CCC1
product: CS[C@H]1CC[C@@H](Cl)C1
barrier: 222 ± 2 kJ/mol
reaction energy: -88 ± 2 kJ/mol

reactant: CS.ClC1C=CCC1
product: CS[C@H]1CC[C@H](Cl)C1
barrier: 223 ± 9 kJ/mol
reaction energy: -93 ± 2 kJ/mol

* * *

reactant: N[C@]1(OP)P[C@@H](OF)NS1
product: N[C@]1(OP)PO[C@@H](F)NS1
barrier: 70 ± 4 kJ/mol
reaction energy: -388 ± 3 kJ/mol

reactant: N[C@]1(OP)P[C@@H](OF)NS1
product: F.NC1(OP)PC(=O)NS1
barrier: 165 ± 9 kJ/mol
reaction energy: -360 ± 3 kJ/mol

reactant: N[C@]1(OP)P[C@@H](OF)NS1
product: N=[S+]C(N)(OP)PC=O.[F-]
barrier: 185 ± 9 kJ/mol
reaction energy: 136 ± 9 kJ/mol

* * *

reactant: C[C@H]1C2=COC[C@H]21
product: C=C/C(C=O)=C/C
barrier: 93 ± 1 kJ/mol
reaction energy: -183 ± 1 kJ/mol

* * *

reactant: CC/C(C)=C(\C)CCF
product: C=C/C(C)=C(\C)CC.F
barrier: 259 ± 3 kJ/mol
reaction energy: 40 ± 3 kJ/mol

reactant: CC/C(C)=C(\C)CCF
product: C.C=C(C)C(=C)CCF
barrier: 331 ± 9 kJ/mol
reaction energy: 74 ± 3 kJ/mol

reactant: CC/C(C)=C(\C)CCF
product: C=C(C)C(=C)CC.CF
barrier: 338 ± 9 kJ/mol
reaction energy: 95 ± 3 kJ/mol

* * *

reactant: C=CCC(C)C(C)(C)Br
product: Br.C=CCC(C)C(=C)C
barrier: 190 ± 3 kJ/mol
reaction energy: 92 ± 3 kJ/mol

reactant: C=CCC(C)C(C)(C)Br
product: C=CC.C=CC(C)(C)Br
barrier: 253 ± 3 kJ/mol
reaction energy: 98 ± 3 kJ/mol

reactant: C=CCC(C)C(C)(C)Br
product: C=CCC=C.CC(C)Br
barrier: 453 ± 3 kJ/mol
reaction energy: 106 ± 3 kJ/mol

* * *

reactant: C#N.NCC1C=CCC1
product: N=C[C@H]1C=CC[C@@H]1CN
barrier: 153 ± 3 kJ/mol
reaction energy: -42 ± 3 kJ/mol

reactant: C#N.NCC1C=CCC1
product: N=CC1C=C(CN)CC1
barrier: 161 ± 3 kJ/mol
reaction energy: -46 ± 3 kJ/mol

reactant: C#N.NCC1C=CCC1
product: C=NC1C=C(CN)CC1
barrier: 180 ± 3 kJ/mol
reaction energy: -18 ± 3 kJ/mol

reactant: C#N.NCC1C=CCC1
product: C=N[C@H]1C=CC[C@@H]1CN
barrier: 183 ± 3 kJ/mol
reaction energy: -11 ± 3 kJ/mol

reactant: C#N.NCC1C=CCC1
product: C=N[C@H]1C=CC[C@H]1CN
barrier: 195 ± 3 kJ/mol
reaction energy: -9 ± 3 kJ/mol

reactant: C#N.NCC1C=CCC1
product: N=CNCC1C=CCC1
barrier: 214 ± 3 kJ/mol
reaction energy: -71 ± 3 kJ/mol

reactant: C#N.NCC1C=CCC1
product: N=C[C@H]1C=C[C@H](CN)C1
barrier: 370 ± 3 kJ/mol
reaction energy: -37 ± 3 kJ/mol

* * *

reactant: N[C@]12CC(O)=C[C@H]1CO2
product: N=C1CC(O)=CC1CO
barrier: 187 ± 3 kJ/mol
reaction energy: -44 ± 3 kJ/mol

reactant: N[C@]12CC(O)=C[C@H]1CO2
product: C=O.NC1=CC=C(O)C1
barrier: 189 ± 3 kJ/mol
reaction energy: 73 ± 3 kJ/mol

reactant: N[C@]12CC(O)=C[C@H]1CO2
product: C=C/C=C(/O)CC(N)=O
barrier: 210 ± 3 kJ/mol
reaction energy: -90 ± 3 kJ/mol

reactant: N[C@]12CC(O)=C[C@H]1CO2
product: N[C@]12CC(=O)C[C@H]1CO2
barrier: 271 ± 3 kJ/mol
reaction energy: -34 ± 3 kJ/mol

reactant: N[C@]12CC(O)=C[C@H]1CO2
product: N=C1CC(O)=CCCO1
barrier: 356 ± 3 kJ/mol
reaction energy: -38 ± 3 kJ/mol

* * *

reactant: CC[C@](C)(O)[C@H](N)N=C=N
product: CC[C@]1(C)OC(N)=N[C@H]1N
barrier: 216 ± 3 kJ/mol
reaction energy: -90 ± 3 kJ/mol

reactant: CC[C@](C)(O)[C@H](N)N=C=N
product: C/C=C(\C)O.N=C/N=C\N
barrier: 286 ± 3 kJ/mol
reaction energy: 59 ± 3 kJ/mol

reactant: CC[C@](C)(O)[C@H](N)N=C=N
product: CC.CC(=O)C(N)N=C=N
barrier: 361 ± 3 kJ/mol
reaction energy: 53 ± 3 kJ/mol

reactant: CC[C@](C)(O)[C@H](N)N=C=N
product: C.CCC(=O)C(N)N=C=N
barrier: 367 ± 3 kJ/mol
reaction energy: 47 ± 3 kJ/mol